Calculated barriers for different R in [R]CC(=O)OC with water (addition) (gas phase, no zero-point energy; relative to separate molecules; lowest routes found; from a machine-learned potential)

R = methoxymethyl: COCCC(=O)OC.O → COCCC(O)(O)OC

barrier, reaction energy (kcal/mol)
methylsulfinyl: 45.2 ± 0.7, -2.2 ± 0.6
fluoro: 40.4 ± 0.5, 0.3 ± 0.5
methyl: 43.0 ± 0.3, 4.2 ± 0.3
chloromethyl: 43.7 ± 0.6, 3.8 ± 0.6
methoxymethyl: 44.8 ± 0.4, 2.3 ± 0.4